Lowest calculated barriers found (gas phase, no zero-point energy; products apart; ±3 kJ/mol)

{
 "reactant": "C=NC1(CC)N=CCC1=N",
 "reactions_kj_mol": [
  {
   "product": "C#N.CCC1=NCCC1=N",
   "barrier": 180,
   "reaction_energy": 3,
   "type": "loss of hydrogen cyanide"
  },
  {
   "product": "C=C.C=NC1=C(N)CC=N1",
   "barrier": 241,
   "reaction_energy": 101,
   "type": "loss of ethylene"
  },
  {
   "product": "C=NC(C#N)(CC)/N=C\\C",
   "barrier": 400,
   "reaction_energy": 38
  }
 ]
}